Computed reactions and barriers (gas phase, no zero-point energy; reactants and products apart; ±1.8 kJ/mol)

C[P:4](C)(C)=[CH2:3].Cl[SiH2][C:1]#[CH:2] → C[P:4]1(C)(C)[CH:2]=[C:1]([SiH2]Cl)[CH2:3]1 ([2+2] cycloaddition): formed C1–C3, C2–P4; activation energy 82 kJ/mol, energy change -88 kJ/mol

---

CO[SiH2:1]Cl.C[NH2:2] → CO[SiH:1](Cl)[NH:2]C.[H:3][H:4] (exchange): broken Si1–H3, N2–H4; formed Si1–N2, H3–H4; activation energy 154 kJ/mol, energy change -58 kJ/mol

C[O:2][SiH2:1]Cl.N[CH3:3] → C[OH:2].N[CH2:3][SiH2:1]Cl (exchange): broken Si1–O2, C3–H4; formed Si1–C3, O2–H4; activation energy 288 kJ/mol, energy change 113 kJ/mol

CO[SiH2:1]Cl.[CH3:2][NH2:3] → CO[SiH:1](Cl)[NH2:3].[CH4:2] (exchange): broken Si1–H4, C2–N3; formed Si1–N3, H4–C2; activation energy 313 kJ/mol, energy change -163 kJ/mol